Loss of hydrogen bromide, calculated (gas phase, no zero-point energy; products apart; closed-shell steps only; machine-learned potential, ±0.6 kcal/mol)

barrier, reaction energy in kcal/mol
CCC[C@](C)(Br)[C@@H](C)CCO | Br.CCC/C(C)=C(/C)CCO | 44.4 | 19.1
BrC1C=CCC1 | Br.C1=CCC=C1 | 35.2 | 17.9
CO/C=C(\C)Br | Br.CC#COC | 74.2 | 39.4
CC/C(CO)=C(\Br)NC | Br.CCC(=C=NC)CO | 29.9 | 21.2
CC1=CC(CBr)C1 | Br.C=C1C=C(C)C1 | 58.9 | 19.9
C=C(CC)C(N)CCBr | Br.C=CC(N)C(=C)CC | 55.6 | 23.0